Substituent effects on [R]CC#N with phenol (addition), computed (electronic energies, gas phase; relative to separate molecules; lowest routes found; ±0.9 kcal/mol)

R = mercapto: N#CCS.Oc1ccccc1 → N=C(CS)C1C=CC=CC1=O

barrier, kcal/mol
N#CCBr.Oc1ccccc1 → N=C(CBr)C1C=CC=CC1=O: 29
CS(=O)CC#N.Oc1ccccc1 → CS(=O)CC(=N)C1C=CC=CC1=O: 30
N#CCS.Oc1ccccc1 → N=C(CS)C1C=CC=CC1=O: 31
N#CCC1CC1.Oc1ccccc1 → N=C(CC1CC1)C1C=CC=CC1=O: 32
C=CCC#N.Oc1ccccc1 → C=CCC(=N)C1C=CC=CC1=O: 32
COCCC#N.Oc1ccccc1 → COCCC(=N)C1C=CC=CC1=O: 33
CC#N.Oc1ccccc1 → CC(=N)C1C=CC=CC1=O: 33
CC(C)CC#N.Oc1ccccc1 → CC(C)CC(=N)C1C=CC=CC1=O: 33
CP(C)CC#N.Oc1ccccc1 → CP(C)CC(=N)C1C=CC=CC1=O: 34